Calculated start, saddle point and product (electronic energies, gas phase; ±0.7 kcal/mol)

O=S(=O)(Cl)CC1CO1.[Cl-] → O=S(=O)(Cl)CC([O-])CCl

14
reactant, positions in Å
C 0.413 0.129 0.465
S 1.874 0.925 -0.105
O 1.557 2.078 -0.877
O 2.844 0.993 0.934
Cl 2.593 -0.466 -1.457
C -0.594 -0.110 -0.616
C -1.686 -1.023 -0.332
O -0.611 -1.412 -1.215
H 0.725 -0.797 0.941
H -0.029 0.784 1.238
H -0.755 0.709 -1.306
H -2.641 -0.863 -0.812
H -1.707 -1.502 0.637
Cl -1.945 0.683 2.546

14
transition state, 17 kcal/mol above the reactant
C 0.511 0.041 0.504
S 1.949 0.872 -0.076
O 1.604 2.112 -0.689
O 2.978 0.828 0.911
Cl 2.564 -0.360 -1.591
C -0.554 -0.234 -0.558
C -1.793 -0.733 0.031
O -0.485 -1.443 -1.194
H 0.851 -0.888 0.957
H 0.114 0.725 1.263
H -0.682 0.651 -1.195
H -2.663 -0.740 -0.599
H -1.700 -1.490 0.788
Cl -2.653 0.784 1.493

14
product, 11 kcal/mol relative to the reactant
C 0.505 -0.015 0.488
S 1.938 0.827 -0.087
O 1.584 2.066 -0.700
O 2.951 0.811 0.923
Cl 2.632 -0.376 -1.576
C -0.606 -0.285 -0.577
C -1.899 -0.561 0.208
O -0.371 -1.355 -1.326
H 0.850 -0.967 0.892
H 0.178 0.657 1.288
H -0.755 0.679 -1.114
H -2.690 -0.769 -0.503
H -1.762 -1.406 0.879
Cl -2.516 0.821 1.253

Bond lengths, start to saddle to product (Å; atoms in order): C7–O8 1.44, 1.93, 2.31; C7–Cl14 3.36, 2.27, 1.84


C/C=C(\N(C)C)C(C)(N)S → C/C=C(\N(C)C)C(C)([NH3+])[S-] ([1,3] hydrogen shift)

26
reactant, positions in Å
C 0.610 -0.314 2.577
C 1.048 -0.321 1.146
C 0.313 0.002 0.074
N -1.047 0.449 0.104
C -2.026 -0.560 0.464
C -1.275 1.723 0.760
C 0.890 -0.062 -1.332
C -0.064 -0.798 -2.277
N 2.229 -0.639 -1.324
S 1.034 1.639 -2.008
H -0.440 -0.071 2.699
H 1.194 0.408 3.149
H 0.787 -1.291 3.028
H 2.079 -0.595 0.966
H -1.845 -1.469 -0.105
H -3.022 -0.192 0.211
H -2.024 -0.819 1.531
H -2.253 2.102 0.461
H -0.521 2.433 0.428
H -1.252 1.671 1.856
H -0.166 -1.832 -1.945
H -1.047 -0.333 -2.291
H 0.351 -0.798 -3.284
H 2.167 -1.622 -1.083
H 2.612 -0.580 -2.259
H 2.027 2.001 -1.184

26
transition state, 32 kcal/mol above the reactant
C 0.507 -0.351 2.578
C 0.986 -0.320 1.161
C 0.274 0.027 0.080
N -1.102 0.419 0.103
C -2.045 -0.626 0.449
C -1.385 1.699 0.729
C 0.827 0.101 -1.324
C 0.016 -0.725 -2.306
N 2.286 -0.290 -1.367
S 1.092 1.853 -1.824
H -0.533 -0.062 2.671
H 1.102 0.329 3.191
H 0.623 -1.348 3.002
H 2.033 -0.574 1.047
H -1.812 -1.531 -0.108
H -3.047 -0.300 0.163
H -2.067 -0.879 1.516
H -2.377 2.026 0.418
H -0.657 2.427 0.380
H -1.366 1.668 1.826
H 0.022 -1.782 -2.029
H -1.010 -0.368 -2.310
H 0.423 -0.606 -3.309
H 2.584 -0.967 -0.669
H 2.508 -0.639 -2.294
H 2.478 0.949 -1.417

26
product, 21 kcal/mol relative to the reactant
C 0.541 -0.416 2.522
C 0.990 -0.346 1.093
C 0.252 0.085 0.057
N -1.139 0.368 0.138
C -1.976 -0.646 0.746
C -1.513 1.724 0.510
C 0.777 0.249 -1.356
C 0.075 -0.709 -2.311
N 2.257 -0.179 -1.369
S 0.858 1.938 -1.938
H -0.275 0.272 2.718
H 1.366 -0.155 3.184
H 0.210 -1.420 2.795
H 2.015 -0.662 0.931
H -1.627 -1.634 0.453
H -2.995 -0.519 0.373
H -2.019 -0.606 1.842
H -2.554 1.888 0.233
H -0.890 2.426 -0.036
H -1.413 1.904 1.589
H 0.175 -1.751 -1.993
H -0.979 -0.450 -2.326
H 0.472 -0.582 -3.318
H 2.434 -1.156 -1.128
H 2.574 0.051 -2.310
H 2.745 0.459 -0.741

Changing bonds at start, saddle and product (Å; atoms numbered as listed): S10–H26 1.34, 1.70, 2.68; N9–H26 2.65, 1.26, 1.02


C=C(C)/C(C)=N/N(C)C(C)Br → C=CN(C)/[NH+]=C(\C)C(=C)C.[Br-] (loss of bromide)

26
reactant, positions in Å
C 1.648 -0.279 -3.024
C 1.225 -0.663 -1.812
C 1.292 -2.096 -1.378
C 0.646 0.314 -0.867
C 0.650 1.775 -1.204
N 0.187 -0.185 0.228
N -0.417 0.741 1.125
C -1.767 1.078 0.678
C -0.387 0.098 2.427
C -1.379 -1.020 2.669
Br -0.636 1.485 3.793
H 1.594 0.746 -3.357
H 2.057 -1.001 -3.716
H 1.760 -2.701 -2.151
H 0.296 -2.485 -1.174
H 1.861 -2.195 -0.454
H 1.613 2.057 -1.622
H 0.464 2.357 -0.305
H -0.115 2.011 -1.946
H -2.351 0.189 0.425
H -2.265 1.627 1.475
H -1.711 1.718 -0.198
H 0.631 -0.244 2.579
H -1.263 -1.760 1.876
H -1.180 -1.490 3.628
H -2.402 -0.654 2.672

26
transition state, 57 kcal/mol above the reactant
C 1.385 -0.634 -2.957
C 0.952 -0.858 -1.709
C 0.808 -2.242 -1.147
C 0.583 0.278 -0.855
C 0.816 1.697 -1.250
N 0.042 -0.001 0.279
N -0.372 0.951 1.228
C -1.701 1.448 0.833
C -0.341 0.147 2.497
C -0.908 -1.137 2.379
Br -1.133 1.621 3.950
H 1.478 0.360 -3.367
H 1.648 -1.461 -3.601
H 1.152 -2.975 -1.870
H -0.231 -2.464 -0.898
H 1.388 -2.357 -0.232
H 1.783 1.798 -1.737
H 0.779 2.322 -0.361
H 0.048 2.030 -1.947
H -2.445 0.647 0.798
H -2.000 2.189 1.564
H -1.621 1.911 -0.148
H 0.662 0.183 2.900
H -0.154 -0.963 0.824
H -0.623 -1.856 3.135
H -1.945 -1.212 2.062

26
product, 33 kcal/mol relative to the reactant
C 1.144 -0.104 -3.035
C 0.691 -0.645 -1.894
C 0.556 -2.133 -1.728
C 0.313 0.234 -0.787
C 0.563 1.693 -0.759
N -0.274 -0.340 0.230
N -0.764 0.283 1.327
C -1.873 1.211 1.160
C -0.594 -0.427 2.504
C 0.255 -1.449 2.665
Br 0.580 2.971 2.535
H 1.233 0.963 -3.168
H 1.425 -0.736 -3.864
H 0.957 -2.639 -2.603
H -0.486 -2.439 -1.619
H 1.109 -2.493 -0.858
H 1.495 1.914 -1.272
H 0.619 2.062 0.280
H -0.239 2.229 -1.271
H -2.779 0.679 0.857
H -1.994 1.716 2.112
H -1.615 1.982 0.444
H -1.215 -0.062 3.307
H -0.328 -1.358 0.274
H 0.297 -1.948 3.617
H 0.974 -1.744 1.914

Bond lengths, start to saddle to product (Å; atoms in order): C9–Br11 1.96, 2.22, 3.60; C10–H24 1.09, 1.74, 2.46; N6–H24 2.70, 1.12, 1.02